Loss of hydrogen cyanide, calculated (gas phase, no zero-point energy; closed-shell steps only; ±0.6 kcal/mol)

barrier in kcal/mol
C=C=C(CN=C)OC(=O)Cl | C#N.C=CC(=C)OC(=O)Cl | 40.8
C=CC(=C=O)CN=C | C#N.C=CC(=C)C=O | 49.4
CCC(S)(Cl)C(=O)C#N | C#N.CCC1(Cl)SC1=O | 57.0
N#CC1(Br)C=NNS1 | Brc1cnns1.C#N | 61.8
C=NC(=S)CCCC | C#N.CCCCC=S | 81.5
CC(C)N(C#N)CC=N | C#N.CC(C)N(C)C#N | 93.7
C=C(C=N)P(C)F | C#N.C=CP(C)F | 103.7
N=CCCC(=N)O | C#N.CCC(=N)O | 106.6